Addition, calculated barrier and reaction energy (electronic energies, gas phase; relative to separate molecules; closed-shell steps only)

barrier, reaction energy in kcal/mol
C=CC(O)N=S.O=C1[SiH2]C1F | C=CC(O)NSOC1=C(F)[SiH2]1 | 18.0 ± 2.1 | -33.6 ± 2.1
N#CC1=CCS1.O/C(Cl)=C(\F)Br | N#C[C@@]1([C@](F)(Br)C(=O)Cl)CCS1 | 20.0 ± 0.8 | -44.9 ± 0.8
C/C(S)=C/P.O=C1CC=C1Cl | CC(=[SH+])[C@@H](P)[C@@H]1CC([O-])=C1Cl | 20.7 ± 0.8 | 16.4 ± 0.8
C=C[SiH](C)S.CC1=C(N)NO1 | C[C@@H]([Si@H](C)S)[C@@]1(C)ON=C1N | 24.6 ± 0.8 | -44.3 ± 0.8
C1=CNOC1.C=CC1=NC1C | C[C@@H]1[N-]/C1=C\C[C@H]1C=[NH+]OC1 | 29.6 ± 2.1 | 28.6 ± 2.1
C/C(N)=C(/C)P.O[C@@H]1N[C@@H]1CCl | C[C@@H](P)[C@@](C)(N)O[C@@H]1N[C@@H]1CCl | 30.6 ± 0.9 | -12.5 ± 0.8
C/C(Cl)=C\[SiH3].Cl/C=C\CBr | C=C(Cl)[C@@H]([SiH3])[C@@H](CCl)CBr | 36.6 ± 0.7 | -22.7 ± 0.7
C/C=C1/CN1S.CC#CC=C=N | C=C=C(C=C=N)[C@@H](C)[C@H]1CN1S | 38.2 ± 0.8 | -29.9 ± 0.8
C#CC1(C)CN1.CC#CC1C=C1 | C=C(C(C)=C=C1C=C1)C1(C)CN1 | 40.1 ± 0.8 | -35.4 ± 0.8
C=C(F)CN.CCC(=O)SC | CCC(O)(C/C(F)=C\N)SC | 41.3 ± 0.8 | -4.8 ± 0.8
N#CC(=S)CF.O=CC(O)CF | N=C=C(CF)SOC(C=O)CF | 47.3 ± 0.8 | 13.2 ± 0.8
C=C=NC=C=O.ONC(O)CF | C=C=[NH+]/C=C(/[O-])[C@@H](F)[C@@H](O)NO | 49.4 ± 0.9 | -1.4 ± 0.8
C=CNC(C)=N.C[C@@]12O[C@@H]1C2=O | CC(=N)NCCOC1=C2OC12C | 52.5 ± 0.9 | 14.4 ± 0.8
C=CNCC#N.NC(N)O | N#CCNCCOC(N)N | 63.2 ± 0.7 | -9.7 ± 0.7
N#CC1=C2NC12.OC1CCN1O | N=C=C1[C@@H]2N[C@]12[C@]1(O)CCN1O | 77.0 ± 2.2 | -10.0 ± 0.9